Computed reactions and their energies (gas phase, electronic energies; relative to the pair in contact; products in contact; ±0.8 kcal/mol)

O=[C:2]=[N:1]CCC(O)=[O:3].O=[N+]=[O:4] → O=N[O:4][N:1]1CCC(=[OH+])[O:3][C:2]1=O (two become one): formed N1–O4, C2–O3; ΔE = 2 kcal/mol

O=C=NCC[C:1](=O)[OH:2].O=[N+:3]=O → O=C=NCC[C:1]#[O+].O=[N+:3]([O-])[OH:2] (substitution at oxygen): broken C1–O2; formed O2–N3; ΔE = 16 kcal/mol

O=C=N[CH2:1]CC(=O)O.O=[N+]=[O:2] → O=C(O)C/[CH:1]=N/C#[O+].O=N[OH:2] (hydrogen transfer between molecules): broken C1–H3; formed H3–O2; ΔE = -13 kcal/mol